Reactions found by calculation (gas phase, no zero-point energy; reactants and products apart; closed-shell steps only; machine-learned potential, ±0.03 eV)

N=CC(Cl)=[C:1]=C(N)[NH2:2] → N=C/C(Cl)=[CH:1]\C(N)=[NH:2] ([1,3] hydrogen shift): broken N2-H3; formed C1-H3; barrier 1.76 eV; reaction energy -0.81 eV

NC(=C=C(Cl)C=[NH:1])[NH2:2] → NC(=C=C(Cl)C=[NH2+:1])[NH-:2] ([1,6] hydrogen shift): broken N2-H3; formed N1-H3; barrier 1.98 eV; reaction energy 0.98 eV

N=CC(Cl)=C=C([NH2:1])[NH2:2] → N=CC(Cl)=C=C([NH3+:1])[NH-:2] ([1,3] hydrogen shift): broken N2-H3; formed N1-H3; barrier 2.32 eV; reaction energy 1.47 eV

N[C:4](N)=C=[C:3](Cl)[CH:2]=[NH:1] → N[CH:4](N)C#[C:3]Cl.[N:1]#[CH:2] (loss of hydrogen cyanide): broken N1-H5, C2-C3; formed C4-H5; barrier 2.54 eV; reaction energy 1.24 eV

C[O:1][C:2](CF)(CCO)[OH:3] → C[OH:1].OCC[C:2](CF)=[O:3] (loss of methanol): broken O1-C2, O3-H4; formed O1-H4; barrier 2.05 eV; reaction energy 0.48 eV

C[O:1][C:2](O)(CCO)[CH2:3]F → C[OH:1].OCC/[C:2](O)=[CH:3]\F (loss of methanol): broken O1-C2, C3-H4; formed O1-H4; barrier 3.00 eV; reaction energy 1.00 eV

CO[C:1](CF)([OH:2])[CH2:3]CO → CO/[C:1](CF)=[CH:3]/CO.[OH2:2] (loss of water): broken C1-O2, C3-H4; formed O2-H4; barrier 3.07 eV; reaction energy 1.03 eV

COC(O)(CF)[CH2:1][CH2:2][OH:3] → COC(O)(CF)[CH:1]=[CH2:2].[OH2:3] (loss of water): broken C1-H4, C2-O3; formed O3-H4; barrier 3.08 eV; reaction energy 0.69 eV

COC(O)(CF)[CH2:1][CH2:2][OH:3] → COC(O)(CF)[CH3:1].[CH2:2]=[O:3] (loss of formaldehyde): broken C1-C2, O3-H4; formed C1-H4; barrier 4.00 eV; reaction energy 0.79 eV

C1CC(=[O:3])C1=[CH2:2].ClN1SN1[CH3:1] → ClN1SN1[CH2:1][CH2:2]C1=C([OH:3])CC1 (addition): broken C1-H4; formed C1-C2, H4-O3; barrier 2.52 eV; reaction energy -0.54 eV

CCCCC(N)=[C:1]=CN[NH2:2] → CCCC/C(N)=[CH:1]/[CH-][NH+]=[NH:2] ([1,4] hydrogen shift): broken N2-H3; formed C1-H3; barrier 1.29 eV; reaction energy -0.33 eV

CCCCC(N)=[C:1]=C[NH:2]N → CCCC/C(N)=[CH:1]\C=[N:2]\N ([1,3] hydrogen shift): broken N2-H3; formed C1-H3; barrier 1.94 eV; reaction energy -1.14 eV

CCCCC(=C=C[NH:2]N)[NH2:1] → CCCCC(=C=C[NH2+:2]N)[NH-:1] ([1,5] hydrogen shift): broken N1-H3; formed N2-H3; barrier 1.98 eV; reaction energy 1.89 eV

C[SiH2][C:1]1(C)C=C[C:2]1=S → C[SiH2]/[C:1](C)=C\C=[C:2]=S (ring opening): broken C1-C2; barrier 1.05 eV; reaction energy -0.12 eV

C[SiH2:1][C:2]1(C)C=C[C:3]1=[S:4] → C[SiH:1]1[C:2](C)=CC=[CH:3][S:4]1 (rearrangement): broken Si1-H5, C2-C3; formed Si1-S4, C3-H5; barrier 1.97 eV; reaction energy -2.11 eV

C[SiH2:1][C:2]1(C)C=CC1=[S:3] → C[SiH2:1][S:3]C1=CC=[C:2]1C ([1,5] shift of a group): broken Si1-C2; formed Si1-S3; barrier 2.41 eV; reaction energy 0.95 eV

C[C:3]1([SiH2:2][CH3:1])C=[CH:4]C1=S → C[C:3]1=C[CH2:4]C1=S.[CH2:1]=[SiH2:2] (fragmentation): broken C1-H5, Si2-C3; formed C4-H5; barrier 2.67 eV; reaction energy 2.16 eV

CC[N:1]([CH3:2])[S:3]C(C)=[NH:4] → CC(=[S:3])[NH2:4].CC[N:1]=[CH2:2] (fragmentation): broken N1-S3, C2-H5; formed N4-H5; barrier 2.16 eV; reaction energy 0.17 eV

CCN(C)SC([CH3:1])=[NH:2] → CCN(C)SC(=[CH2:1])[NH2:2] ([1,3] hydrogen shift): broken C1-H3; formed N2-H3; barrier 2.96 eV; reaction energy 0.41 eV

CCN(C)S[C:1]([CH3:2])=[NH:3] → CCN(C)S[C:1]#[N:3].[CH4:2] (loss of methane): broken C1-C2, N3-H4; formed C2-H4; barrier 4.68 eV; reaction energy 0.49 eV